Calculated relative energies of isomers, kcal/mol (gas phase, no zero-point energy; best shapes found; machine-learned potential, ±0.6 kcal/mol)

| isomer | energy |
|---|---|
| CC12CCP=C1CSC2 | 0.0 |
| CC1=PCCC1(C)C=S | 11.6 |
| C[C@]1(C=S)CCP2C[C@H]21 | 12.3 |
| C=C1PCCC1(C)C=S | 17.2 |
| C=CP/C(C)=C(/C)C=S | 31.8 |
| C=CC(C)(C=S)C(C)=P | 41.1 |
| C=CC(C)(C=S)C(=C)P | 43.8 |

| isomer | energy |
|---|---|
| COC1(C)C=CCCO1 | 0.0 |
| COCC/C=C\C(C)=O | 4.9 |
| CO/C(C)=C/CCC=O | 5.7 |
| C=C/C=C\C(C)(O)OC | 9.4 |

| isomer | energy |
|---|---|
| CNC(=O)C(C)(N)S | 0.0 |
| CNC(N)(O)C(C)=S | 20.3 |
| CN[C@]1(O)N[C@@]1(C)S | 35.8 |

| isomer | energy |
|---|---|
| COC(F)C(C)=S | 0.0 |
| C=C(S)C(F)OC | 3.5 |
| CO/C(F)=C(/C)S | 5.0 |